Easiest reactions found, calculated (gas phase, no zero-point energy; reactants and products apart; ±0.6 kcal/mol)

Reactions of C#CN(C)C(C)C(=C)C

| product | reaction energy (kcal/mol) | barrier (kcal/mol) | kind |
|---|---|---|---|
| C/C=C(\C)CC=C=NC | -18 | 29 | [3,3] sigmatropic shift |
| C=C=NC.C=CC(=C)C | 2 | 47 |  |
| C=C1C=C(C)C(C)N1C | -45 | 72 |  |

Reactions of C#C/C=C\OC.C=C1NOC1=N

| product | reaction energy (kcal/mol) | barrier (kcal/mol) | kind |
|---|---|---|---|
| CO/C=C\C=C\CC1=NOC1=N | -47 | 23 | addition |

Reactions of C=CCON=S.CC(C)=C(F)S

| product | reaction energy (kcal/mol) | barrier (kcal/mol) | kind |
|---|---|---|---|
| C=CCON(S)C(C)(C)C(F)=S | -22 | 17 | addition |
| CC(C)(CCCON=S)C(F)=S | -33 | 20 | addition |
| CC(CON=S)C(C)(C)C(F)=S | -32 | 21 | addition |
| C=C(C)C(F)(S)CCCON=S | -26 | 33 | addition |
| CC(C)=C(F)SCCCON=S | -27 | 48 | addition |

Reactions of C=C=C(N)C/C(C)=N/S

| product | reaction energy (kcal/mol) | barrier (kcal/mol) | kind |
|---|---|---|---|
| CC1=C(N)CC(C)=[N+]1[S-] | -32 | 21 |  |
| C=CC1(N)CC(=C)N1S | -1 | 43 |  |
| C=C1C(=N)CC1(C)NS | -3 | 52 |  |

Reactions of O=C(CNCO)OCF

| product | reaction energy (kcal/mol) | barrier (kcal/mol) | kind |
|---|---|---|---|
| C=O.NCC(=O)OCF | 17 | 45 | loss of formaldehyde |
| O=C1CNCO1.OCF | 9 | 49 |  |
| C=NCC(=O)OCF.O | 14 | 59 | loss of water |
| C=C(O)OCF.N=CO | 27 | 70 |  |
| OCN1CC1(O)OCF | 33 | 72 |  |
| O=C=CNCO.OCF | 44 | 76 |  |

Reactions of COC#CC(N)(O)C#N

| product | reaction energy (kcal/mol) | barrier (kcal/mol) | kind |
|---|---|---|---|
| COC#CC(=O)C#N.N | 7 | 40 | loss of ammonia |
| COC#CC(=N)C#N.O | 7 | 53 | loss of water |